Calculated relative energies of isomers, kcal/mol (electronic energies, gas phase; best shapes found; ±0.6 kcal/mol)

CC(C)(C)CC(=O)Cl  0.0
CC(C)(Cl)CCC=O  8.9
CCC(C)(Cl)CC=O  10.9
CC(C)(CCl)CC=O  11.4
CC(C)(/C=C/O)CCl  20.4
CC1(C)C[C@H](O)[C@H]1Cl  20.9